[1,5] shift of a group, calculated barrier and reaction energy (gas phase, no zero-point energy; closed-shell steps only)

barrier, reaction energy in kcal/mol
C=C/C(F)=C1\CC1S>>FC1=CCC/C1=C/S  36.8 ± 2.1  -34.4 ± 0.6
C=C1C=C(N)C(C)(Br)N1O>>Cc1c(N)cc(CBr)n1O  26.4 ± 0.8  -5.6 ± 0.7
C=C(C)/C(O)=C(/C=O)OC>>CC/C(C)=C(/O)C(=O)C=O  54.4 ± 0.4  -11.7 ± 0.4
S=C1N=C=CO1>>C#C/N=C1\OS1  36.2 ± 2.1  +7.3 ± 2.1
CN(C)C1=C(CN)CC(=O)S1>>CN(C)/C([S-])=C1\C[NH2+]C(=O)C1  47.0 ± 0.8  +41.7 ± 0.8
C#C/C(=N/CC)C(=C)N>>C#C/C(N=C)=C(\N)CC  66.8 ± 0.7  -10.0 ± 0.6
C=C1CC2=CC(=S)[C@@H]1[C@@H]2C>>C=C1C/C(=C/C)C=C2SC12  23.5 ± 2.2  -21.9 ± 0.7
CC/C(C)=C(N)\C=C\CO>>C=C(C)/C(N)=C\C(C)CO  72.0 ± 0.7  -0.1 ± 0.7
O=C1C=CCC1=O>>C=C/C=C1/OC1=O  51.0 ± 0.3  +41.8 ± 0.3
C=C/C(O)=C(/CC)OC>>CC/C=C(/O)C(=O)CC  52.5 ± 2.0  -26.6 ± 0.4
CN/C(CN)=N/C#CN>>C=C(N=C=C(N)N)NC  62.5 ± 0.6  +0.8 ± 0.6
C=CC1=C(C=N)[C@@H]2O[C@H]12>>N=CC1=CC2OCC=C12  35.9 ± 0.6  -11.7 ± 0.6